[R]CC(=O)N(C)C: computed barriers for 7 substituents R (gas phase, no zero-point energy; products apart; closed-shell steps only; lowest routes found; machine-learned potential, ±0.03 eV)

R = trifluoromethoxy: CN(C)C(=O)COC(F)(F)F → C=NC.O=CCOC(F)(F)F

| R | barrier (eV) | reaction energy (eV) |
|---|---|---|
| trifluoromethoxy | 3.99 | +1.64 |
| 2-furyl | 3.97 | +1.65 |
| methoxymethyl | 3.89 | +1.63 |
| methylsulfonyl | 3.92 | +1.77 |
| dimethylphosphino | 3.97 | +1.64 |
| methyl | 3.86 | +1.61 |
| fluoro | 3.83 | +1.63 |